Lowest calculated barriers found (electronic energies, gas phase; products apart; closed-shell steps only)

**C=CC[C@@H](O)[C@H](O)Cc1cccs1**
→ C=CC/C(O)=C\Cc1cccs1.O: energy change 13.6 ± 0.9 kcal/mol, Ea = 80.4 ± 0.9 kcal/mol  (loss of water)
→ C=CCC(O)C=O.Cc1cccs1: energy change 16.9 ± 0.9 kcal/mol, Ea = 92.2 ± 0.9 kcal/mol
→ C=CCC=O.OCCc1cccs1: energy change 19.9 ± 0.9 kcal/mol, Ea = 97.2 ± 0.9 kcal/mol

* * *

**C[C@@H](O)[C@@H](O)CCO**
→ C=C[C@H](O)[C@@H](C)O.O: energy change 14.6 ± 0.3 kcal/mol, Ea = 70.6 ± 0.3 kcal/mol  (loss of water)
→ CCC(=O)CCO.O: energy change -1.8 ± 0.3 kcal/mol, Ea = 71.5 ± 0.3 kcal/mol  (loss of water)
→ CC(O)/C=C\CO.O: energy change 17.7 ± 0.3 kcal/mol, Ea = 73.8 ± 0.3 kcal/mol  (loss of water)
→ C/C=C(\O)CCO.O: energy change 9.2 ± 0.3 kcal/mol, Ea = 76.4 ± 0.3 kcal/mol  (loss of water)
→ C/C(O)=C/CCO.O: energy change 11.2 ± 0.3 kcal/mol, Ea = 76.9 ± 0.3 kcal/mol  (loss of water)
→ CC(O)C=O.CCO: energy change 15.4 ± 0.3 kcal/mol, Ea = 91.2 ± 0.3 kcal/mol  (loss of ethanol)
→ CCO.O=CCCO: energy change 17.5 ± 0.3 kcal/mol, Ea = 102.5 ± 0.3 kcal/mol  (loss of ethanol)

* * *

**CC(=O)O[C@@H](O)[C@@H](O)CC(F)(F)F**
→ CC(=O)O.O=CC(O)CC(F)(F)F: energy change 14.3 ± 0.9 kcal/mol, Ea = 24.3 ± 0.9 kcal/mol  (loss of acetic acid)
→ C[C@@]1(O)O[C@@H](O)[C@H](CC(F)(F)F)O1: energy change 7.9 ± 0.9 kcal/mol, Ea = 48.5 ± 0.9 kcal/mol
→ C=C(O)O[C@@H](O)[C@@H](O)CC(F)(F)F: energy change 29.1 ± 0.9 kcal/mol, Ea = 80.3 ± 0.9 kcal/mol  ([1,3] hydrogen shift)
→ CC(=O)O/C=C(\O)CC(F)(F)F.O: energy change 19.0 ± 0.9 kcal/mol, Ea = 83.1 ± 0.9 kcal/mol  (loss of water)
→ C.O=C1O[C@@H](O)[C@H](CC(F)(F)F)O1: energy change 7.0 ± 0.9 kcal/mol, Ea = 92.1 ± 0.9 kcal/mol  (loss of methane)

* * *

**C[C@@H](O)[C@@H](O)C1CCC1**
→ C=CC(O)C1CCC1.O: energy change 16.0 ± 0.4 kcal/mol, Ea = 69.2 ± 0.4 kcal/mol  (loss of water)
→ C.O=CC(O)C1CCC1: energy change 10.8 ± 0.4 kcal/mol, Ea = 88.0 ± 0.4 kcal/mol  (loss of methane)
→ CC=O.OCC1CCC1: energy change 17.6 ± 0.4 kcal/mol, Ea = 94.8 ± 0.4 kcal/mol  (loss of acetaldehyde)
→ C[C@H]1CCO[C@H](C)[C@H]1O: energy change -16.2 ± 0.4 kcal/mol, Ea = 104.1 ± 0.4 kcal/mol

* * *

**O[C@H](CF)[C@@H](O)F**
→ F.O=CC(O)CF: energy change 12.2 ± 0.5 kcal/mol, Ea = 48.9 ± 0.5 kcal/mol  (loss of hydrogen fluoride)
→ F.O/C=C(/O)CF: energy change 22.4 ± 0.5 kcal/mol, Ea = 64.2 ± 0.5 kcal/mol  (loss of hydrogen fluoride)
→ C=C(O)C(O)F.F: energy change 10.3 ± 0.5 kcal/mol, Ea = 68.4 ± 0.5 kcal/mol  (loss of hydrogen fluoride)
→ F.O=CCC(O)F: energy change 2.2 ± 0.5 kcal/mol, Ea = 77.1 ± 0.5 kcal/mol  (loss of hydrogen fluoride)
→ O.OC(F)/C=C\F: energy change 16.6 ± 0.5 kcal/mol, Ea = 81.2 ± 0.5 kcal/mol  (loss of water)
→ O.OC(F)/C=C/F: energy change 16.5 ± 0.5 kcal/mol, Ea = 81.5 ± 0.5 kcal/mol  (loss of water)
→ O.O/C(F)=C\CF: energy change 15.8 ± 0.5 kcal/mol, Ea = 84.7 ± 0.5 kcal/mol  (loss of water)

* * *

**COCCC(O)CO**
→ C=C(O)CCOC.O: energy change 5.0 ± 0.3 kcal/mol, Ea = 77.3 ± 0.3 kcal/mol  (loss of water)
→ C.O=CCC(O)CO: energy change -4.8 ± 0.3 kcal/mol, Ea = 88.8 ± 2.0 kcal/mol  (loss of methane)
→ CCOC.O=CCO: energy change 13.4 ± 0.3 kcal/mol, Ea = 91.3 ± 0.3 kcal/mol
→ C=O.COCCCO: energy change 21.8 ± 0.3 kcal/mol, Ea = 98.3 ± 0.3 kcal/mol  (loss of formaldehyde)